Addition: 25 computed examples (electronic energies, gas phase; relative to separate molecules; closed-shell steps only; machine-learned potential)

(barrier, reaction energy; kJ/mol)
C=C=CC#CS.C=CNC(O)O → C=C=C/C(=C\S)OC(O)NC=C: 203 ± 4, -125 ± 4
C=NOC1=CC1.O=C1S[C@H]2C[C@@H]12 → C=NO[C@H]1C[C@@H]1OC1=C2C[C@@H]2S1: 223 ± 4, 81 ± 4
N=NC1SN1O.O=C=CC(=O)S → O=C(S)CC(=O)N/N=C1\SN1O: 155 ± 4, -143 ± 4
CP1CC1(N)O.O=C=CP(O)S → NC1(O)CP1CC(=O)CP(O)S: 283 ± 4, -100 ± 4
O/N=c1\oo[nH]on1O.O=c1occ(O)o1 → O/N=c1\oo[nH]on1OC1(O)OC=C(O)O1: 154 ± 5, 22 ± 5
CC1=C(P)C1C.OC1CSS1 → C[C@H]1[C@@H](C)[C@]1(P)O[C@H]1CSS1: 172 ± 3, -136 ± 3
CC(C)(Cl)C=N.NNSCCl → CC(C)(Cl)C(N)NNSCCl: 176 ± 3, -68 ± 3
C/C=C(\Cl)CN.NC1(P)CC1 → C[C@H](PC1(N)CC1)[C@H](Cl)CN: 202 ± 3, -89 ± 3
C=C1[C@H]2[C@H](C)[C@@H]12.CC(S)(S)CN → C[C@@H]1[C@H]2[C@H](CNCC(C)(S)S)[C@@H]12: 380 ± 4, -89 ± 4
CC=C=CN=S.Cl[C@H]1[C@@H]2N[C@H]12 → C/C=C(/C=N\S)N1[C@H]2C(Cl)[C@@H]21: 54 ± 9, -206 ± 9
CC(=S)SN=O.CC/C=C/CC → C/C=C/[C@H](CC)S[C@H](C)SN=O: 85 ± 4, -77 ± 4
ClCC1CC=N1.FC1=CCC1S → F[C@H]1[C@H]([C@H]2CC(CCl)=N2)C[C@H]1S: 149 ± 4, -139 ± 4
C1=NC=NCC1.CC(=O)[SiH2]N → CC(=O)[Si@H](N)[C@H]1CCNC=N1: 167 ± 3, -136 ± 3
C#CC1CC=N1.CN1NC1O → C=C(O[C@H]1NN1C)[C@H]1CC=N1: 217 ± 3, -129 ± 3
C=C=C=C(N)N.CN1C(F)N1C → CC#CC(N)(N)CN1C(F)N1C: 249 ± 9, -105 ± 4
CS/C(N)=N\O.N#CP1C2=CC21 → CS/C(N)=N\OC(=N)P1C2=CC21: 246 ± 4, -33 ± 4
NSC1C=N1.OC1=CN=NC1 → O[C@]1(NS[C@@H]2C=N2)C=NNC1: 149 ± 3, -89 ± 3
CCNSCO.N=C(O)N=S → CCNSCOS/N=C(\N)O: -1 ± 9, -150 ± 9
S[C@]12C[C@H]1[C@@H]2Cl.[O-]C1=CC[S+]=C1 → OC1=CSC[C@@H]1S[C@]12C[C@H]1[C@@H]2Cl: 23 ± 4, -179 ± 4
N=C1NC=C1F.O=CCC(=O)F → N=C1N=C[C@]1(F)[C@](O)(F)CC=O: 119 ± 4, -71 ± 4
N=C1C[C@H]2C[C@@H]12.NN=C=CCO → N/N=C(/C=C/O)[C@]1(N)C[C@H]2C[C@H]21: 175 ± 4, -138 ± 4
BrC=C1CCC1.CCC(=S)CC → C/C=C(/CC)SC1(CBr)CCC1: 114 ± 4, -97 ± 4
C=NC(C)(O)N1OO1.NC=C=NCF → CC(O)(NC/C(C=N)=N/CF)N1OO1: 97 ± 4, -149 ± 4
CCOC(=O)Br.CN(O)SS → CCOC(O)(Br)SSN(C)O: 193 ± 3, 7 ± 3
C=C1C=NC1.CC(N)(N)N=S → C=C1C=NC1SNC(C)(N)N: 76 ± 9, -164 ± 9